Lowest calculated barriers found (gas phase, electronic energies; reactants and products apart; closed-shell steps only)

reactant: C=C(CO)C(C)(F)F
product: C=C(F)C(=C)CO.F
barrier: 269 ± 2 kJ/mol
reaction energy: 82 ± 2 kJ/mol

reactant: C=C(CO)C(C)(F)F
product: C/C(F)=C(\CO)CF
barrier: 292 ± 2 kJ/mol
reaction energy: 38 ± 2 kJ/mol

reactant: C=C(CO)C(C)(F)F
product: CC(F)(F)C1(C)CO1
barrier: 299 ± 2 kJ/mol
reaction energy: 26 ± 2 kJ/mol

reactant: C=C(CO)C(C)(F)F
product: C/C(=C/O)C(C)(F)F
barrier: 308 ± 2 kJ/mol
reaction energy: -29 ± 2 kJ/mol

reactant: C=C(CO)C(C)(F)F
product: CC(F)(F)[C@H]1C[C@H]1O
barrier: 319 ± 2 kJ/mol
reaction energy: 22 ± 2 kJ/mol

reactant: C=C(CO)C(C)(F)F
product: C=CC(C)(F)F.C=O
barrier: 386 ± 2 kJ/mol
reaction energy: 83 ± 2 kJ/mol

reactant: C/C=N/OC(C)(C)C
product: CC#N.CC(C)(C)O
barrier: 240 ± 2 kJ/mol
reaction energy: -118 ± 2 kJ/mol

reactant: C/C=N/OC(C)(C)C
product: C=C(C)C.CCN=O
barrier: 260 ± 2 kJ/mol
reaction energy: 149 ± 2 kJ/mol

reactant: C/C=N/OC(C)(C)C
product: C/C=N/O.C=C(C)C
barrier: 284 ± 2 kJ/mol
reaction energy: 84 ± 2 kJ/mol

reactant: CCCP.CNC(=S)N=O
product: CCCP[NH+]([O-])C(=S)NC
barrier: 79 ± 9 kJ/mol
reaction energy: -81 ± 3 kJ/mol